Calculated relative energies of isomers, kcal/mol (gas phase, electronic energies; best shapes found; ±0.5 kcal/mol)

C[C@@H]1OBS[C@H]1C  0.0
C=CSBOCC  25.0
CCOBCC=S  38.8